Calculated reactions (gas phase, electronic energies; relative to separate molecules; machine-learned potential)

reactant: CCC[C:1]1=[N:2]N1.C[NH:3][S:4][C:5](=O)O
product: CCC[C:1]1([C:5](=O)O)N[N:2]1[NH+:3](C)[S-:4]
bonds: broken S4–C5; formed C1–C5, N2–N3
reaction energy: 30 ± 4 kJ/mol
barrier: 163 ± 4 kJ/mol

reactant: CCC[C:1]1=[N:2]N1.C[NH:3]SC(=O)O
product: CCC[C:1]1([N:3](C)SC(=O)O)N[NH:2]1
bonds: broken N3–H4; formed C1–N3, N2–H4
reaction energy: -103 ± 4 kJ/mol
barrier: 177 ± 4 kJ/mol


reactant: NS/[CH:2]=C/N=C(/F)[CH3:1]
product: NS[CH2:2]/C=N\C(F)=[CH2:1]
bonds: broken C1–H3; formed C2–H3
reaction energy: 45 ± 2 kJ/mol
barrier: 192 ± 2 kJ/mol


reactant: C/C=C(\F)[C:2]#CS/C=C\[CH3:1]
product: C/C=C(F)/[CH:2]=[C-]/[S+]=C\C=[CH2:1]
bonds: broken C1–H3; formed C2–H3
reaction energy: 116 ± 3 kJ/mol
barrier: 160 ± 3 kJ/mol


reactant: C[N:1]1[O:2][C@@H:3]2S[C@:4]12CO
product: C/[N:1]=[C:4](/CO)S[CH:3]=[O:2]
bonds: broken N1–O2, C3–C4
reaction energy: -240 ± 2 kJ/mol
barrier: 151 ± 9 kJ/mol

reactant: C[N:1]1[C@]2(CO)[C@H:3]([O:2]1)[S:4]2
product: C[N:1]1C(CO)([CH:3]=[O:2])[S:4]1
bonds: broken N1–O2, C3–S4; formed N1–S4
reaction energy: -162 ± 2 kJ/mol
barrier: 156 ± 9 kJ/mol